Computed reactions, easiest found (gas phase, no zero-point energy; products apart; ±0.03 eV)

**COC(C)(C)C(C)(C)Br**
→ Br.C=C(C)C(C)(C)OC: activation energy 1.92 eV, reaction energy 0.89 eV  (loss of hydrogen bromide)
→ C=C(C)C(C)(C)Br.CO: activation energy 2.79 eV, reaction energy 0.71 eV  (loss of methanol)
→ C=C(C)OC.CC(C)Br: activation energy 4.55 eV, reaction energy 0.77 eV